Calculated reaction path (electronic energies, gas phase; ±0.5 kcal/mol)

CN1C(=O)OC1=O → CN=C=O.O=C=O (retro-[2+2] cycloaddition)

Start (Å)
C -0.79 -1.19 -0.07
N 0.04 -0.02 0.04
C 1.30 0.27 0.55
O 2.17 -0.31 1.08
O 1.19 1.63 0.19
C -0.09 1.32 -0.32
O -0.89 1.99 -0.85
H -0.26 -1.97 -0.61
H -1.08 -1.55 0.92
H -1.68 -0.91 -0.62

Saddle point (Å), 21 kcal/mol above the start
C -0.80 -1.17 -0.08
N 0.13 -0.06 0.09
C 1.29 -0.08 0.63
O 2.26 -0.39 1.15
O 1.11 1.91 0.09
C 0.02 1.48 -0.32
O -0.98 1.82 -0.86
H -0.35 -1.97 -0.66
H -1.14 -1.54 0.88
H -1.64 -0.74 -0.62

Product (Å), -16 kcal/mol from the start
C -0.81 -1.29 -0.05
N 0.33 -0.48 0.28
C 1.40 -0.68 0.81
O 2.45 -0.73 1.31
O 0.98 2.65 -0.14
C -0.04 2.30 -0.54
O -1.08 1.97 -0.95
H -0.52 -2.12 -0.69
H -1.28 -1.68 0.85
H -1.53 -0.67 -0.58

Bond lengths, start to saddle to product (Å; atoms in order): N2-C3 1.39, 1.27, 1.20; O5-C6 1.41, 1.24, 1.16


C1NN[SiH2]OCO1 → N[SiH]1NCOCO1

Start (Å)
C -1.46 -0.63 0.06
N -0.21 -1.18 0.51
N 0.80 -1.24 -0.49
Si 1.76 0.17 -0.27
O 0.83 1.52 -0.15
C -0.49 1.53 0.33
O -1.32 0.68 -0.42
H -2.15 -0.67 0.91
H -1.90 -1.18 -0.78
H -0.34 -2.09 0.93
H 0.45 -1.53 -1.40
H 2.65 0.34 -1.42
H 2.51 -0.00 0.98
H -0.87 2.53 0.18
H -0.52 1.25 1.38

Saddle point (Å), 61 kcal/mol above the start
C -1.47 -0.59 0.39
N -0.10 -1.06 0.46
N 1.27 -1.36 -1.23
Si 1.41 -0.13 -0.09
O 0.69 1.35 -0.26
C -0.61 1.57 0.19
O -1.52 0.62 -0.31
H -1.83 -0.45 1.42
H -2.12 -1.29 -0.12
H 0.01 -1.96 0.91
H 0.71 -1.06 -2.03
H 2.62 0.06 -1.17
H 2.25 -0.31 1.10
H -0.94 2.53 -0.19
H -0.64 1.56 1.29

Product (Å), -57 kcal/mol from the start
C -1.43 -0.52 0.78
N -0.22 -1.25 0.50
N 1.78 -0.85 -1.39
Si 1.16 -0.31 0.09
O 0.58 1.23 0.20
C -0.77 1.61 0.15
O -1.64 0.55 -0.13
H -1.39 -0.10 1.79
H -2.29 -1.17 0.70
H -0.37 -2.11 -0.01
H 1.21 -0.90 -2.22
H 2.75 -0.74 -1.61
H 2.30 -0.36 1.02
H -0.91 2.34 -0.64
H -1.02 2.05 1.12

Bond lengths, start to saddle to product (Å; atoms in order): N2-N3 1.42, 2.20, 2.78; Si4-H12 1.47, 1.63, 2.37; N2-Si4 2.51, 1.85, 1.72; N3-H12 2.61, 1.96, 1.01